Addition, calculated reaction energy (gas phase, electronic energies; relative to separate molecules; closed-shell steps only)

reaction energy in eV
Br.CN(C)/C=C/CC#N>>CN(C)C(Br)CCC#N  -1.03 ± 0.03
Br.NC(=O)C=C=O>>NC(=O)CC(=O)Br  -1.08 ± 0.02
BO.CN(C)C=C=O>>CN(C)C(BO)C=O  -1.66 ± 0.02
CO.N#CCC=C=O>>CO/C(O)=C/CC#N  -0.87 ± 0.02
C#CC=C=O.[SiH4]>>C#C/C=C/O[SiH3]  -1.92 ± 0.02
C=P.O=C=CCO>>CPOCC=C=O  -1.56 ± 0.02
C=C=O.CO>>C=C(O)OC  -0.67 ± 0.01
C#CC=C=O.S>>C#C/C=C(/O)S  -0.69 ± 0.02
C=P.CN(C)/C=C/S(C)=O>>C=PO[S+](C)[CH-]CN(C)C  -0.37 ± 0.03
CC/C=C/N(C)C.P>>CCCC(P)N(C)C  -0.77 ± 0.02
CC(=O)C=C=O.O=CO>>C/C(O)=C/C(=O)C(=O)O  -1.05 ± 0.02
Br.CC(=O)C/C=C/N(C)C>>CC(=O)CC(Br)CN(C)C  -0.75 ± 0.03
CN(C)/C=C/C1CCC1.O>>CN(C)C(O)CC1CCC1  -0.52 ± 0.03
CN(C)/C=C/C(=O)O.Nc1ccccc1>>CN(C)[C@@H](CC(=O)O)[C@H]1C=CC=CC1=N  0.75 ± 0.05
O.O=C=CB(O)O>>OB(O)C=C(O)O  -0.53 ± 0.02
C[Si](C)(C)C=C=O.c1c[nH]cn1>>C[Si](C)(C)CC(=O)n1ccnc1  -1.13 ± 0.04
C1=CCC=C1.C=C=O>>C#COC1C=CCC1  0.86 ± 0.01
O.O=C=CC(=O)O>>O=C=CC(O)(O)O  0.39 ± 0.01
C#C/C=C/N(C)C.Nc1ccccc1>>C=C=CC(Nc1ccccc1)N(C)C  -0.54 ± 0.04
CP(C)C.O=C=CF>>CP(C)CC(F)C=O  -1.64 ± 0.02
CN(C)/C=C/C(=O)O.[SiH4]>>CN(C)CC([SiH3])C(=O)O  -0.82 ± 0.03
CN(C)/C=C/[N+](=O)[O-].F>>C[N+](C)=CC(F)N([O-])O  2.14 ± 0.09
C=CC(=C)C.NCC=C=O>>C=CC(C)COC#CCN  0.89 ± 0.03
C=C=O.c1ccncc1>>C#COC1C=CN=CC1  2.16 ± 0.03
B.O=C=C[SiH3]>>[BH3-][OH+]C#C[SiH3]  1.04 ± 0.02